Calculated reactions (gas phase, electronic energies; relative to separate molecules; from a machine-learned potential)

reaction, barrier (kcal/mol)
C1=C[C@H]2N[C@H]2C1.SC1=C2OC12>>SC1=CO[C@H]1N1[C@H]2CC=C[C@H]21  13.3 ± 0.8
CC/C=N\C(=O)CC>>C/C=C/N=C(\O)CC  33.3 ± 0.6
C=CC(=C)SN.FC1=C(Cl)N(Br)N1>>C=C/C(CC1(F)NN=C1Cl)=[S+]\N.[Br-]  17.4 ± 2.2
C=CC(=C)SN.FC1=C(Cl)N(Br)N1>>NSC1=CC[C@]2(Cl)N(Br)N[C@]2(F)C1  22.4 ± 0.9